Calculated barriers for different R in [R]C1CO1 with chloride (gas phase, no zero-point energy; relative to the pair in contact; lowest routes found; ±2 kJ/mol)

R = silyl: [Cl-].[SiH3]C1CO1 → [O-]C([SiH3])CCl

R,barrier / kJ/mol,reaction energy / kJ/mol
silyl,86,58
cyano,66,21
propynyl,78,51
methoxycarbonyl,76,43
acetyl,82,53